[R]CN=C=S with hydroxylamine (addition): calculated barriers for 8 substituents R (electronic energies, gas phase; relative to separate molecules; lowest routes found; ±2 kJ/mol)

R = 4-pyridyl: NO.S=C=NCc1ccncc1 → ON/C(S)=N\Cc1ccncc1

R,barrier / kJ/mol,reaction energy / kJ/mol
cyano,114,-20
ethynyl,130,-12
silyl,131,-8
formyl,131,-11
propargyl,134,-6
4-pyridyl,135,-9
methyl,137,1
methoxymethyl,158,4